Easiest reactions found, calculated (electronic energies, gas phase; reactants and products apart; closed-shell steps only; from a machine-learned potential)

From Fc1ccc(C/C=C/C(F)F)cc1

| product | reaction energy (kJ/mol) | barrier (kJ/mol) | kind |
|---|---|---|---|
| Fc1ccc(/C=C/CC(F)F)cc1 | -18 ± 4 | 327 ± 4 | [1,3] hydrogen shift |
| C#CC(F)F.C=C1C=CC(F)=CC1 | 312 ± 4 | 383 ± 4 |  |

* * *

From CC(=O)Oc1ccccc1.F

| product | reaction energy (kJ/mol) | barrier (kJ/mol) | kind |
|---|---|---|---|
| CC(O)(F)Oc1ccccc1 | -5 ± 3 | 132 ± 3 | addition |
| CC(=O)F.Oc1ccccc1 | 11 ± 3 | 137 ± 3 |  |
| CC(=O)OC1(F)C=CC=CC1 | 63 ± 3 | 248 ± 3 | addition |
| CC(=O)OC1=CC=CC(F)C1 | 80 ± 3 | 256 ± 3 | addition |
| CC(=O)OC1=CC=CCC1F | 83 ± 3 | 262 ± 3 | addition |
| CC(=O)OC1=CCC(F)C=C1 | 88 ± 3 | 267 ± 3 | addition |
| CC(=O)O[C@@H]1C=CC=C[C@H]1F | 87 ± 3 | 294 ± 3 | addition |

* * *

From CO[C@@]1(F)O[C@@H](O)SN1CN

| product | reaction energy (kJ/mol) | barrier (kJ/mol) | kind |
|---|---|---|---|
| COC(O)(F)N(CN)SC=O | -39 ± 3 | 179 ± 3 |  |
| COC(F)(OC=O)N(S)CN | -11 ± 3 | 201 ± 3 |  |
| CO[C@](F)(/N=C\N)O[C@@H](O)S | -52 ± 3 | 301 ± 9 |  |

* * *

From CC(=O)O.Cl

| product | reaction energy (kJ/mol) | barrier (kJ/mol) | kind |
|---|---|---|---|
| CC(O)(O)Cl | 24 ± 1 | 102 ± 1 | addition |
| CC(=O)Cl.O | 38 ± 1 | 132 ± 1 |  |
| C.Cl.O=C=O | -28 ± 1 | 267 ± 1 | loss of methane |

* * *

From CCNC(C)(F)OCC

| product | reaction energy (kJ/mol) | barrier (kJ/mol) | kind |
|---|---|---|---|
| CC/N=C(\C)OCC.F | 37 ± 3 | 133 ± 3 | loss of hydrogen fluoride |
| C=C(NCC)OCC.F | 80 ± 3 | 220 ± 3 | loss of hydrogen fluoride |
| CC/N=C(/C)F.CCO | 65 ± 3 | 246 ± 3 | loss of ethanol |
| CC/N=C(\C)F.CCO | 76 ± 3 | 248 ± 3 | loss of ethanol |
| C=C.CCOC(C)(N)F | 80 ± 3 | 342 ± 3 | loss of ethylene |
| CC(=N)F.CCOCC | 72 ± 3 | 407 ± 3 |  |
| C.CC/N=C(/F)OCC | 71 ± 3 | 427 ± 3 | loss of methane |

* * *

From COCC(C)=O.c1ccoc1

| product | reaction energy (kJ/mol) | barrier (kJ/mol) | kind |
|---|---|---|---|
| COC[C@@]1(C)O[C@H]2C=C[C@@H]1O2 | 18 ± 2 | 118 ± 2 | [4+2] cycloaddition |
| CO/C=C(\C)OC1C=COC1 | 55 ± 2 | 197 ± 2 | addition |
| CO/C=C(/C)OC1CC=CO1 | 30 ± 2 | 204 ± 2 | addition |
| C=C(COC)OC1CC=CO1 | 32 ± 2 | 218 ± 2 | addition |
| COCC(=O)CC1C=CCO1 | -12 ± 2 | 253 ± 2 | addition |
| COCC(C)(O)c1ccco1 | -61 ± 2 | 276 ± 2 | addition |
| CC(=O)COCC1C=CCO1 | -18 ± 2 | 278 ± 2 | addition |
| CC(=O)CO[C@@H]1C=CO[C@@H]1C | -51 ± 2 | 382 ± 2 |  |